Calculated reactions and barriers (gas phase, no zero-point energy; reactants and products apart; closed-shell steps only)

C=[C:1]=C1[C@](C)(F)C[C@@H:4](C)[O:3][CH2:2]1 → C=[CH:1]C(C(C)(F)C[C:4](C)=[O:3])=[CH2:2] (rearrangement): broken C2–O3, C4–H5; formed C1–H5; Ea = 251 ± 3 kJ/mol; energy change -49 ± 3 kJ/mol

C=C=C1[C@](C)(F)C[C@@H:3](C)[O:2][CH2:1]1 → C=C=C(C(C)(F)C[CH2:3]C)[CH:1]=[O:2] (rearrangement): broken C1–H4, O2–C3; formed C3–H4; Ea = 390 ± 9 kJ/mol; energy change 7 ± 3 kJ/mol

CNN[C:1](C)([F:2])[NH:3]C=O → CNN/[C:1](C)=[N:3]/C=O.[FH:2] (loss of hydrogen fluoride): broken C1–F2, N3–H4; formed F2–H4; Ea = 133 ± 3 kJ/mol; energy change 53 ± 3 kJ/mol

CN[NH:1][C:2](C)(F)[NH:3]C=[O:4] → C(=[NH:3])[OH:4].CN/[N:1]=[C:2](\C)F (fragmentation): broken N1–H5, C2–N3; formed O4–H5; Ea = 189 ± 3 kJ/mol; energy change 113 ± 3 kJ/mol

CC(F)(N[NH:1]C)N[CH:2]=[O:3] → C[C@@]1(F)N[N:1](C)[C@@H:2]([OH:3])N1 (rearrangement): broken N1–H4; formed N1–C2, O3–H4; Ea = 191 ± 3 kJ/mol; energy change 13 ± 3 kJ/mol

CNNC(C)(F)[NH:1]C=[O:2] → CNNC(C)(F)/[N:1]=C/[OH:2] ([1,3] hydrogen shift): broken N1–H3; formed O2–H3; Ea = 227 ± 3 kJ/mol; energy change 45 ± 3 kJ/mol

CC(F)(NC=O)[NH:3][NH:2][CH3:1] → CC(F)(NC=O)[NH2:3].[CH2:1]=[NH:2] (fragmentation): broken C1–H4, N2–N3; formed N3–H4; Ea = 318 ± 3 kJ/mol; energy change -12 ± 3 kJ/mol

C[N:2](/C(C=S)=C\[CH3:1])[OH:3] → C/[N:2]=C(\C=S)C=[CH2:1].[OH2:3] (loss of water): broken C1–H4, N2–O3; formed O3–H4; Ea = 189 ± 3 kJ/mol; energy change -79 ± 2 kJ/mol

CN(O)/C(C=[S:2])=C\[CH3:1] → CN(O)/C(C=[CH2:1])=C/[SH:2] ([1,5] hydrogen shift): broken C1–H3; formed S2–H3; Ea = 209 ± 2 kJ/mol; energy change 6 ± 2 kJ/mol

C/[CH:1]=C(/C=S)[N:2](C)[OH:3] → C[CH:1](/C(C=S)=[N:2]\C)[OH:3] ([1,3] shift of a group): broken N2–O3; formed C1–O3; Ea = 220 ± 2 kJ/mol; energy change -146 ± 2 kJ/mol

C/C=[C:1](/C=[S:2])[N:3](O)[CH3:4] → CC=[C:1]=C[SH:2].O[N:3]=[CH2:4] (fragmentation): broken C1–N3, C4–H5; formed S2–H5; Ea = 228 ± 2 kJ/mol; energy change 105 ± 2 kJ/mol

C=C1N(CC)[C:3](C)=N[CH:1]1[F:2] → C=C1N(CC)[C:3](C)([F:2])N=[CH:1]1 ([1,3] shift of a group): broken C1–F2; formed F2–C3; Ea = 180 ± 3 kJ/mol; energy change 1 ± 3 kJ/mol

CC1=NC(F)C(=[CH2:1])[N:2]1[CH2:3][CH3:4] → CC1=NC(F)C([CH3:1])=[N:2]1.[CH2:3]=[CH2:4] (loss of ethylene): broken N2–C3, C4–H5; formed C1–H5; Ea = 250 ± 3 kJ/mol; energy change 97 ± 3 kJ/mol

C=C1C(F)[N:1]=C(C)[N:2]1[CH2:3][CH3:4] → C=C1C(F)[NH:1]C(C)=[N:2]1.[CH2:3]=[CH2:4] (loss of ethylene): broken N2–C3, C4–H5; formed N1–H5; Ea = 275 ± 3 kJ/mol; energy change 90 ± 3 kJ/mol

C=C1C(F)[N:1]=C([CH3:2])N1CC → C=C1C(F)[NH:1]C(=[CH2:2])N1CC ([1,3] hydrogen shift): broken C2–H3; formed N1–H3; Ea = 296 ± 3 kJ/mol; energy change 29 ± 3 kJ/mol

CCN1C(C)=N[CH:3](F)[C:2]1=[CH2:1] → CCN1C(C)=N[C@:3]2(F)[CH2:1][C@H:2]12 (rearrangement): broken C3–H4; formed C1–C3, C2–H4; Ea = 311 ± 3 kJ/mol; energy change 63 ± 3 kJ/mol

C1CC(=[O:1])[CH2:2]CP1 → C1CC([OH:1])=[CH:2]CP1 ([1,3] hydrogen shift): broken C2–H3; formed O1–H3; Ea = 293 ± 2 kJ/mol; energy change 45 ± 2 kJ/mol

O=[C:1]1CCP[CH2:2][CH2:3]1 → O=[CH:1]CCP[CH:2]=[CH2:3] (rearrangement): broken C1–C3, C2–H4; formed C1–H4; Ea = 345 ± 2 kJ/mol; energy change 117 ± 2 kJ/mol

C1C[PH:4][CH2:3]C[C:2]1=[O:1] → C1C[PH:4][O:1][C:2]12C[CH2:3]2 (rearrangement): broken C3–P4; formed O1–P4, C2–C3; Ea = 358 ± 2 kJ/mol; energy change 69 ± 2 kJ/mol

O=[C:1]1[CH2:2]CPC[CH2:3]1 → O=[C:1]=[CH:2]CPC[CH3:3] (rearrangement): broken C1–C3, C2–H4; formed C3–H4; Ea = 381 ± 2 kJ/mol; energy change 107 ± 2 kJ/mol

CO/[C:1](F)=C/[OH:2].CSC([BH2:3])=[CH2:4] → CO[C:1](F)(C=[O:2])[BH2-:3]/C(=[S+]\C)[CH3:4] (addition): broken O2–H5; formed C1–B3, H5–C4; Ea = 40 ± 3 kJ/mol; energy change -102 ± 3 kJ/mol

CC/[C:2](=[CH:1]\C)[SiH2:3]CC → CC[C@@H:2]1[C@@H:1](C)[Si@@H:3]1CC (rearrangement): broken Si3–H4; formed C1–Si3, C2–H4; Ea = 310 ± 9 kJ/mol; energy change 47 ± 2 kJ/mol

CC[SiH2]/[C:2](C[CH3:3])=[CH:1]/C → CC[SiH2][C:2]1([CH2:1]C)C[CH2:3]1 (rearrangement): broken C3–H4; formed C1–H4, C2–C3; Ea = 348 ± 9 kJ/mol; energy change 29 ± 2 kJ/mol

CC/[C:2]([SiH2]C[CH3:3])=[CH:1]\C → CC[C@@H:2]1[SiH2]C[CH2:3][C@H:1]1C (rearrangement): broken C3–H4; formed C1–C3, C2–H4; Ea = 415 ± 2 kJ/mol; energy change -57 ± 2 kJ/mol

C[C:1]1([SH:2])OCS[NH:3]1 → C[C:1](OCS[NH2:3])=[S:2] (rearrangement): broken C1–N3, S2–H4; formed N3–H4; Ea = 131 ± 2 kJ/mol; energy change -5 ± 2 kJ/mol

C[C:1]1([SH:2])NSC[O:3]1 → C[C:1](NSC[OH:3])=[S:2] (rearrangement): broken C1–O3, S2–H4; formed O3–H4; Ea = 139 ± 2 kJ/mol; energy change -19 ± 2 kJ/mol

C[C:1]1([SH:2])OCS[NH:3]1 → C[C:1]1=[N:3]SCO1.[SH2:2] (loss of hydrogen sulfide): broken C1–S2, N3–H4; formed S2–H4; Ea = 155 ± 2 kJ/mol; energy change 14 ± 2 kJ/mol

C1O[C:2]([CH3:1])([SH:3])NS1 → C1O[C:2](=[CH2:1])NS1.[SH2:3] (loss of hydrogen sulfide): broken C1–H4, C2–S3; formed S3–H4; Ea = 185 ± 2 kJ/mol; energy change 103 ± 2 kJ/mol

C1O[C:2]([CH3:1])([SH:3])NS1 → C1O[C:2](=[S:3])NS1.[CH4:1] (loss of methane): broken C1–C2, S3–H4; formed C1–H4; Ea = 382 ± 9 kJ/mol; energy change 40 ± 2 kJ/mol